Calculated reactions, lowest barriers found (electronic energies, gas phase; products in contact; from a machine-learned potential, ±0.03 eV)

reactant: [O-][N+]([O-])=C/C=C\COO
product: O.O=C/C=C\C=[N+]([O-])[O-]
reaction energy: -2.91 eV
barrier: 1.18 eV

reactant: [O-][N+]([O-])=C/C=C\COO
product: [O-][N+]([O-])=C/C=C\C(O)O
reaction energy: -2.85 eV
barrier: 1.86 eV